Computed reactions, easiest found (gas phase, electronic energies; reactants and products apart; closed-shell steps only; from a machine-learned potential)

reaction, barrier, reaction energy (kcal/mol)
C=C(CO)OC(C)N -> CC(=O)CO.CC=N | 27.9 ± 0.6 | -0.2 ± 0.6
C=C(CO)OC(C)N -> C=CN.CC(=O)CO | 34.8 ± 0.6 | 2.8 ± 0.6
C=C(CO)OC(C)N -> C=C(O)CO.CC=N | 41.5 ± 0.6 | 13.0 ± 0.6
C=C(CO)OC(C)N -> C=C(O)CO.C=CN | 47.1 ± 0.6 | 16.0 ± 0.6
C=C(CO)OC(C)N -> C[C@@H](N)O[C@]1(C)CO1 | 62.1 ± 0.6 | 7.4 ± 0.6
CNC(=S)P(C)O -> C/N=C(/S)P(C)O | 44.8 ± 0.5 | 18.7 ± 0.5
CNC(=S)P(C)O -> C=PC(=S)NC.O | 65.0 ± 0.5 | 40.1 ± 0.5
CNC(=S)P(C)O -> C.C/N=C1\SP1O | 66.6 ± 0.5 | 23.0 ± 0.5
CNC(=S)P(C)O -> CNC=S.CP=O | 74.9 ± 0.5 | 28.3 ± 0.5
N#CSCCF.S=CC1=CS1 -> FCC[S+]=C=NC1S/C1=C\[S-] | 13.6 ± 0.8 | 13.1 ± 0.8
N#CSCCF.S=CC1=CS1 -> FCCSC1=NC2/C(=C/[S-])[S+]12 | 16.5 ± 0.8 | 4.9 ± 0.8
CCC(CN)([SiH2]C)C(C)=O -> C=N.CC/C([SiH2]C)=C(\C)O | 41.1 ± 0.7 | 30.7 ± 0.7
CCC(CN)([SiH2]C)C(C)=O -> C=N.CC/C([SiH2]C)=C(/C)O | 50.0 ± 0.7 | 30.5 ± 0.7
CCC(CN)([SiH2]C)C(C)=O -> C=C.C[SiH2]/C(CN)=C(/C)O | 59.6 ± 0.7 | 35.0 ± 0.7
CCC(CN)([SiH2]C)C(C)=O -> C=[SiH2].CCC(CN)C(C)=O | 96.7 ± 0.7 | 51.3 ± 0.7
C[C@@H](O)C[Si@@H](C)C=S -> C[C@@H]1C[Si@@H](C)[C@@H](S)O1 | 28.9 ± 0.6 | -9.0 ± 0.6
C[C@@H](O)C[Si@@H](C)C=S -> C=CC.C[SiH](O)C=S | 37.9 ± 0.6 | -9.7 ± 0.6
C[C@@H](O)C[Si@@H](C)C=S -> C[C@@H]1C[Si@@H](C)CSO1 | 54.3 ± 0.6 | -7.0 ± 0.6
C[C@@H](O)C[Si@@H](C)C=S -> CC(O)C/[Si](C)=C/S | 57.9 ± 2.1 | 15.1 ± 0.6
C[C@@H](O)C[Si@@H](C)C=S -> C=CC[SiH](C)C=S.O | 69.9 ± 0.6 | 15.1 ± 0.6
CC(C)=C(N)CC#N -> CC(C)=C([NH3+])[CH-]C#N | 61.6 ± 0.6 | 43.4 ± 0.6
CC(C)=C(N)CC#N -> CC#N.CC(C)=C=N | 88.7 ± 0.6 | 27.0 ± 0.6